[R]C(C)=O with methanethiol: computed barriers for 7 substituents R (gas phase, no zero-point energy; reactants and products apart; closed-shell steps only; lowest routes found; from a machine-learned potential, ±2 kJ/mol)

R = fluoromethyl: CC(=O)CF.CS → C.CSC(=O)CF

R,barrier relative to R = H / kJ/mol,reaction energy / kJ/mol
trimethylsilyl,-53,-57
acetyl,-14,-38
aminomethyl,-12,-40
ethyl,-4,-41
H,0,-41
2-hydroxyethyl,8,-40
fluoromethyl,22,-37
(R = H: 270 kJ/mol)